Calculated reaction energies (gas phase, electronic energies; reactants and products apart)

C[C@@H](N)C[C@H:2](C#[CH:1])[CH2:3][OH:4]>>CC(N)C[CH:2]=C=[CH2:1].[CH2:3]=[O:4]
broken C2–C3, O4–H5; formed C1–H5
energy change 0.87 ± 0.03 eV

C#C[C@H](CO)[CH2:1][C@@H:2](C)[NH2:3]>>C#CC(CO)/[CH:1]=[CH:2]/C.[NH3:3]
broken C1–H4, C2–N3; formed N3–H4
energy change 0.68 ± 0.03 eV

C#C[C@H](CO)C[C@@H:1]([CH3:2])[NH2:3]>>C#CC(CO)C[CH:1]=[CH2:2].[NH3:3]
broken C1–N3, C2–H4; formed N3–H4
energy change 0.76 ± 0.03 eV

OC[C@H](C[C@@H]([CH3:3])[NH2:4])[C:2]#[CH:1]>>OC[C@@H]1C[C@H]2[CH2:3][CH2:1][C-:2]1[NH2+:4]2
broken C3–H5; formed C1–C3, C1–H5, C2–N4
energy change 0.78 ± 0.03 eV

CC(Cl)[c:1]1cc[cH:2]o1.[CH2:3]=[PH:4]>>C[C@H](Cl)[C@:1]12C=C[C@H:2](O1)[CH2:3][PH:4]2
formed C1–P4, C2–C3
energy change -0.95 ± 0.03 eV

C[CH:1](Cl)c1occ[cH:2]1.[CH2:3]=[PH:4]>>C/[C:1](Cl)=C1\OC=C[CH:2]1[PH:4][CH3:3]
broken C1–H5; formed C2–P4, H5–C3
energy change -0.65 ± 0.03 eV

C[CH:1](Cl)c1occ[cH:2]1.[CH2:3]=[PH:4]>>C/[C:1](Cl)=C1\OC=C[CH:2]1[CH2:3][PH2:4]
broken C1–H5; formed C2–C3, H5–P4
energy change -0.45 ± 0.03 eV

C=[PH:3].CC(Cl)[c:1]1occ[cH:2]1>>C=[P:3][C@:1]1([C@H](C)Cl)OC=C[CH2:2]1
broken P3–H4; formed C1–P3, C2–H4
energy change -0.35 ± 0.03 eV

CC(C)C[CH:1]([Cl:2])[CH2:3]CO>>CC(C)C/[CH:1]=[CH:3]/CO.[ClH:2]
broken C1–Cl2, C3–H4; formed Cl2–H4
energy change 0.88 ± 0.03 eV

CC(C)[CH2:1][CH:2](CCO)[Cl:3]>>CC(C)/[CH:1]=[CH:2]\CCO.[ClH:3]
broken C1–H4, C2–Cl3; formed Cl3–H4
energy change 0.86 ± 0.03 eV

CC(C)C[CH:1]([Cl:2])[CH2:3][CH2:4]O>>CC(C)C[CH:1]([CH2:3][Cl:2])[CH2:4]O
broken C1–Cl2, C3–C4; formed C1–C4, Cl2–C3
energy change 0.16 ± 0.03 eV

C[CH:4](C)[CH2:1][CH:2](CCO)[Cl:3]>>C[CH:4](C)[CH:2](CCO)[CH2:1][Cl:3]
broken C1–C4, C2–Cl3; formed C1–Cl3, C2–C4
energy change 0.25 ± 0.03 eV

CC(C)CC(Cl)[CH2:1][CH2:2][OH:3]>>CC(C)CC(Cl)[CH3:1].[CH2:2]=[O:3]
broken C1–C2, O3–H4; formed C1–H4
energy change 0.81 ± 0.03 eV

CC1=[CH:4][CH:3]1[O:2][CH3:1]>>CC1=[CH:3][CH2:4]1.[CH2:1]=[O:2]
broken C1–H5, O2–C3; formed C4–H5
energy change 0.63 ± 0.01 eV

C[C:4]1=C[CH:3]1[O:2][CH3:1]>>C[CH:4]1C=[CH:3]1.[CH2:1]=[O:2]
broken C1–H5, O2–C3; formed C4–H5
energy change 0.78 ± 0.01 eV

C[O:1][CH:2]1C=C1[CH3:3]>>C1=[CH:2]C1=[CH2:3].C[OH:1]
broken O1–C2, C3–H4; formed O1–H4
energy change 1.19 ± 0.01 eV